Calculated reactions and barriers (gas phase, no zero-point energy; products apart; closed-shell steps only; ±0.5 kcal/mol)

CC[C:1](C)([CH3:2])[S:3]S → CC[C:1](C)=[CH2:2].S[SH:3] (fragmentation): broken C1–S3, C2–H4; formed S3–H4; reaction energy 26.4 kcal/mol   barrier 58.3 kcal/mol

CC[C:1](C)(S[SH:3])[CH3:2] → CC[C:1](C)=S=[S:3].[CH4:2] (loss of methane): broken C1–C2, S3–H4; formed C2–H4; reaction energy 21.8 kcal/mol   barrier 72.0 kcal/mol

CC[C:1](C)([CH3:2])[S:3][SH:4] → CC[C:1](C)([S:3][CH3:2])[SH:4] (rearrangement): broken C1–C2, S3–S4; formed C1–S4, C2–S3; reaction energy 7.6 kcal/mol   barrier 83.0 kcal/mol

C[CH2:1][C:2](C)(C)[S:3]S → C[CH:1]([CH:2](C)C)[S:3]S (rearrangement): broken C1–H4, C2–S3; formed C1–S3, C2–H4; reaction energy 2.1 kcal/mol   barrier 83.9 kcal/mol

C[C:3](C)([CH2:2][CH3:1])[S:4]S → C[C:3](C)([CH3:1])[CH2:2][S:4]S (rearrangement): broken C1–C2, C3–S4; formed C1–C3, C2–S4; reaction energy 1.4 kcal/mol   barrier 85.6 kcal/mol

C[C:3](C)(SS)[CH2:2][CH3:1] → C[CH:3](C)SS.[CH2:1]=[CH2:2] (loss of ethylene): broken C1–H4, C2–C3; formed C3–H4; reaction energy 27.7 kcal/mol   barrier 110.2 kcal/mol

CC[C:1]([SH:2])([Br:3])/[C:4](OC)=[N:5]/CO → CC[C:1](=[S:2])[C:4](OC)([Br:3])[NH:5]CO (rearrangement): broken C1–Br3, S2–H6; formed Br3–C4, N5–H6; reaction energy -1.1 kcal/mol   barrier 11.7 kcal/mol